Isomers by computed energy, eV (gas phase, electronic energies; best shapes found)

C[C@H](O)[C@](O)(CNC=N)ON < C[C@H](O)[C@](O)(CN)ONC=N ≈ C[C@H](OC=N)[C@](O)(CN)ON
0.00, 0.17 ± 0.03, 0.17 ± 0.03

---

CC1(O)C=C(Br)OC1 < CC(=C=C(O)Br)CO < CC1(CO)O/C1=C/Br < CC(O)(C#CBr)CO
0.00, 1.15 ± 0.02, 1.28 ± 0.02, 1.35 ± 0.02

---

C=C/C(O)=C/C=S < C=C/C(O)=C\C=S < C=CC(=O)CC=S < C=CC1(O)C=CS1
0.00, 0.37 ± 0.02, 0.38 ± 0.02, 0.93 ± 0.02

---

C=C(C(=N)CC)C(C)(C)OC < COC(C)(C)C1=C(N)C(C)C1 < C=C(/C(N)=C\C)C(C)(C)OC
0.00, 0.17 ± 0.03, 0.20 ± 0.03

---

C/N=C1/C[C@H](C)C[C@@](C)(O)O1 < C/N=C(/CC(C)C)OC(C)=O < C/N=C(\O)CC(C)CC(C)=O
0.00, 0.03 ± 0.03, 0.07 ± 0.03

---

O=C1CCCC1c1ccc(Cl)cc1 < O=C1CCC[C@]12[C@H]1C=C(Cl)C=C[C@H]12 < ClC1=C[C@H]2O[C@@H]3CCCC3=C2C=C1 < C=CCC(=O)/C=C1/C=CC(Cl)=CC1
0.00, 1.24 ± 0.04, 1.85 ± 0.04, 1.90 ± 0.04

---

CC[C@H]1CC[C@@H](C(C)C)C1=O < CCC1=C(O)C(C(C)C)CC1 < CCCCCC(=C=O)C(C)C
0.00, 0.47 ± 0.02, 1.04 ± 0.02

---

O=C1CCCCN1 < NC1CCCC1=O < NC1=C(O)CCC1 < NC1CCC=C1O < CCCC(=O)C=N < O[C@]12CCC[C@H]1N2 < NCCCC=C=O < N[C@H]1CC[C@@H]1C=O < N[C@H]1[C@@H]2CC[C@]12O < N=CCCC[C]O
0.00, 0.61 ± 0.02, 0.95 ± 0.02, 0.98 ± 0.02, 1.18 ± 0.02, 1.49 ± 0.02, 1.66 ± 0.02, 1.69 ± 0.02, 2.46 ± 0.02, 3.62 ± 0.02

---

CN1CCCOCC1=O < CN(C)C1CC(=O)CO1 < C=COCC(=O)N(C)C < C=C(OCC=O)N(C)C < C=CO/C=C(\[O-])[NH+](C)C
0.00, 0.54 ± 0.03, 0.67 ± 0.03, 1.37 ± 0.03, 2.45 ± 0.03

---

O=C1NCCCC1C(F)(F)F < N[C@H]1CC[C@H](C(F)(F)F)C1=O < NC1=C(O)C(C(F)(F)F)CC1 < NC1CCC(C(F)(F)F)=C1O
0.00, 0.55 ± 0.03, 0.71 ± 0.03, 0.84 ± 0.03